Calculated relative energies of isomers, kJ/mol (electronic energies, gas phase; best shapes found; from a machine-learned potential)

C=CC1(O)CCCC1=S < C=CC(=O)[C@]1(S)C[C@@H]1C < C=CC(=O)C[C@H]1C[C@@H]1S < C=C[C@]1(O)C[C@@H](C)C1=S < C=C[C@]1(O)C[C@H]2C[C@]21S < C/C=C(\O)CC1CC1=S < C/C=C(/O)CC1CC1=S
0, 51 ± 3, 61 ± 3, 74 ± 3, 125 ± 3, 133 ± 3, 134 ± 3

CS[C@H]1[C@@H](N)[C@H](S)CC1(C)C < CSC(C=N)C(C)(C)CCS < CS/C(=C/N)C(C)(C)CCS
0, 52 ± 3, 66 ± 3

CO/N=C\C[N+](=O)[O-] < CON1CC1[N+](=O)[O-] < CON1CC1ON=O
0, 95 ± 2, 97 ± 2

CC(=O)O/C(C)=N\S < CC(=O)OC(C)N=S < CC(=O)OC1CN1S
0, 82 ± 9, 116 ± 2